Computed reactions, easiest found (gas phase, no zero-point energy; products apart; closed-shell steps only; from a machine-learned potential)

CSC1=C(C)C=C=C1
* C=S.CC1=C=CC=C1, barrier 47.6 ± 2.1 kcal/mol; reaction energy 35.1 ± 2.1 kcal/mol
* CSC1=C=CC=C1C, barrier 55.3 ± 2.1 kcal/mol; reaction energy 0.5 ± 2.1 kcal/mol
* CSC1C#CC=C1C, barrier 59.9 ± 2.1 kcal/mol; reaction energy 20.6 ± 2.1 kcal/mol
* CSC1=CC=C=C1C, barrier 60.7 ± 2.1 kcal/mol; reaction energy 1.7 ± 2.1 kcal/mol
* C=C1C=CC=C1SC, barrier 65.5 ± 2.1 kcal/mol; reaction energy -63.0 ± 2.1 kcal/mol

COC(C)(OC)c1ccccc1
* C=C(OC)c1ccccc1.CO, barrier 74.0 ± 0.5 kcal/mol; reaction energy 19.6 ± 0.5 kcal/mol
* C=C(OC)OC.c1ccccc1, barrier 94.4 ± 0.5 kcal/mol; reaction energy 26.3 ± 0.5 kcal/mol

COC([SiH3])(CC#N)OC
* CO[SiH2]C(CC#N)OC, barrier 44.3 ± 0.6 kcal/mol; reaction energy -33.5 ± 0.6 kcal/mol
* CO.CO/C([SiH3])=C/C#N, barrier 56.7 ± 0.6 kcal/mol; reaction energy 12.2 ± 0.6 kcal/mol
* CO.COC(=[SiH2])CC#N, barrier 67.6 ± 0.7 kcal/mol; reaction energy 35.3 ± 0.6 kcal/mol
* C=C=N.COC(=[SiH2])OC, barrier 70.8 ± 0.7 kcal/mol; reaction energy 61.5 ± 0.6 kcal/mol
* COC1(OC)CC=N[SiH2]1, barrier 77.4 ± 0.6 kcal/mol; reaction energy -12.8 ± 0.6 kcal/mol
* COC([SiH3])(C=C=N)OC, barrier 94.3 ± 0.6 kcal/mol; reaction energy 26.2 ± 0.6 kcal/mol

C#CCC(CC1CCC1)(OC)OC
* C#CCC(CC=C)(OC)OC.C=C, barrier 71.8 ± 2.1 kcal/mol; reaction energy 25.2 ± 0.5 kcal/mol